Calculated reactions, lowest barriers found (electronic energies, gas phase; reactants and products apart)

product, barrier, reaction energy (kJ/mol)

Start: C=CC(=C)OC.O=P(O)(O)OC[SiH3]
CO/C(C)=C\C[SiH2]COP(=O)(O)O	202 ± 4	-128 ± 4
COC1=CCP(O)(O)(OC[SiH3])OC1	250 ± 4	84 ± 4

* * *

Start: CCC1=C(C(C)OC)C1
C/C=C1\CC1CC.C=O	186 ± 2	-2 ± 2
C/C=C1/C/C1=C\C.CO	265 ± 2	52 ± 2
C/C=C1\C\C1=C/C.CO	266 ± 2	52 ± 2
C.C=C1C=C1C(C)OC	341 ± 8	106 ± 2

* * *

Start: COC(=O)COP(=O)(O)O.NN
COC(=O)COP(O)(O)(O)NN	134 ± 4	59 ± 4

* * *

Start: C=CCOP(=O)(O)O.C=[N+](C)[O-]
CN1CCC(COP(=O)(O)O)O1	40 ± 4	-156 ± 4
C=CCOP1(O)(O)OCN(C)O1	83 ± 4	-10 ± 4
C=CCOOP(=O)(O)O.C=NC	289 ± 4	133 ± 4

* * *

Start: CC1(N=S)CCC=CC1=S
C[C@@]12CC[C@@H](C=C1[S-])[N+]2=S	95 ± 9	24 ± 9

* * *

Start: CC1(C)C=C(OCN)NCN1
C=N.CC1(C)CC(=O)NCN1	135 ± 3	-14 ± 3
C=N.CC1(C)C=C(O)NCN1	202 ± 3	76 ± 3
C=NC(C)(C)CC(=N)OCN	263 ± 3	30 ± 3
CC1(C)C=C([OH+]CN)[N-]CN1	280 ± 3	252 ± 3
C.CC1=NCNC(OCN)=C1	366 ± 3	28 ± 3